Isomers, calculated energies in kcal/mol (gas phase, electronic energies; best shapes found; machine-learned potential)

isomer,energy
C=C(N=C=O)C(N)C=N,0.0
N[C@H]1C2=NC(=O)[C@H]1NC2,46.6 ± 0.6
N[C@H]1C2=CN[C@@H]1C(=O)N2,54.8 ± 0.6
N[C@H]1[C@]23CN[C@]12C(O)=N3,77.9 ± 0.6

isomer,energy
CSSCC(C(=O)S)C(C)C,0.0
CSCSC(C(=O)S)C(C)C,5.4 ± 0.8
CSCSC(C(O)=S)C(C)C,7.9 ± 0.8
CSCS/C(=C(/O)S)C(C)C,23.2 ± 0.8

isomer,energy
CC(=O)C1C=CCCC1,0.0
O=CCC1C=CCCC1,6.9 ± 0.4
OC/C=C1/C=CCCC1,13.5 ± 0.4
C1=C[C@H]([C@@H]2CO2)CCC1,28.4 ± 0.4

isomer,energy
NC[C@H]1C[C@@H]2CC[C@H]1S2,0.0
NC[C@H]1C=CCC[C@H]1S,10.9 ± 0.6
NC[C@@H]1[C@H]2CCC[C@@H]1S2,13.9 ± 0.6
NCC/C=C\CCC=S,31.7 ± 0.6

isomer,energy
C/C=C1\CC[C@@H](O)[C@H]1C,0.0
C/C=C1\CO[C@H](C)[C@H]1C,5.9 ± 0.4
C=CC(=C)[C@H](C)[C@@H](C)O,15.1 ± 0.4
C=C[C@]1(C)C[C@@H](O)[C@H]1C,21.4 ± 0.4
C[C@@H](O)[C@@H](C)C1=CCC1,22.8 ± 0.4

isomer,energy
C[C@]1(Br)C(C(=O)O)=CC[C@H]1N,0.0
CC(Br)/C(=C\CC=N)C(=O)O,18.6 ± 0.8
C/C=C(/C(=O)O)C(C)(Br)C=N,21.9 ± 0.8
C[C@]1(Br)/C(=C(\[O-])O)C=C[C@H]1[NH3+],40.4 ± 0.8